Calculated reactions, lowest barriers found (electronic energies, gas phase; products apart)

reaction, barrier, reaction energy (kcal/mol)
C=C1NOC1(CC)NC>>C=C(N[O-])/C(CC)=[NH+]/C  30.1 ± 2.1  23.6 ± 2.1
C=C1NOC1(CC)NC>>C=C=N.CCC(=O)NC  32.8 ± 2.1  -40.9 ± 0.6
C=C1NOC1(CC)NC>>C=C(NO)/C(CC)=N/C  33.1 ± 0.7  -11.4 ± 0.6
C=C1NOC1(CC)NC>>CC[C@@]1(NC)ON2C[C@H]21  69.3 ± 0.7  10.2 ± 0.6